Calculated reactions and barriers (electronic energies, gas phase; reactants and products apart; closed-shell steps only; from a machine-learned potential)

reactant: C=C1[O:1][C:2]12[O:3][CH2:4]N=[C:5]2CC
product: C=C1[O:1][C:5](CC)(N=[CH2:4])[C:2]1=[O:3]
bonds: broken O1-C2, O3-C4; formed O1-C5
barrier: 131 ± 3 kJ/mol
reaction energy: -20 ± 3 kJ/mol

reactant: C=C1[O:1][C:2]12O[CH2:3]N=C2CC
product: C=C([OH:1])[c:2]1o[cH:3]nc1CC
bonds: broken O1-C2, C3-H4; formed O1-H4
barrier: 204 ± 3 kJ/mol
reaction energy: -154 ± 3 kJ/mol

reactant: C=[C:1]1O[C:2]12O[CH2:3]N=C2CC
product: C=[CH:1]O[c:2]1o[cH:3]nc1CC
bonds: broken C1-C2, C3-H4; formed C1-H4
barrier: 302 ± 3 kJ/mol
reaction energy: -84 ± 3 kJ/mol

reactant: CCC1=NCOC12[C:2](=[CH2:1])[O:3]2
product: CCC1=NCOC1([C:2]#[CH:1])[OH:3]
bonds: broken C1-H4, C2-O3; formed O3-H4
barrier: 309 ± 3 kJ/mol
reaction energy: -2 ± 3 kJ/mol

reactant: C=C1OC12OC[N:1]=C2[CH2:2]C
product: C=C1OC12OC[NH:1]/C2=[CH:2]/C
bonds: broken C2-H3; formed N1-H3
barrier: 339 ± 3 kJ/mol
reaction energy: 51 ± 3 kJ/mol

reactant: C=CC(CC)/N=[C:1](/[CH3:2])[F:3]
product: C=CC(CC)N=[C:1]=[CH2:2].[FH:3]
bonds: broken C1-F3, C2-H4; formed F3-H4
barrier: 218 ± 3 kJ/mol
reaction energy: 126 ± 3 kJ/mol

reactant: CC[CH:3](/N=C(/C)F)[CH:2]=[CH2:1]
product: CC[C:3]1(/N=C(/C)F)[CH2:1][CH2:2]1
bonds: broken C3-H4; formed C1-C3, C2-H4
barrier: 285 ± 3 kJ/mol
reaction energy: 28 ± 3 kJ/mol

reactant: C=C[CH:1](CC)/[N:2]=C(/C)F
product: C=C[C-:1](CC)/[NH+:2]=C(/C)F
bonds: broken C1-H3; formed N2-H3
barrier: 334 ± 3 kJ/mol
reaction energy: 161 ± 3 kJ/mol

reactant: CC[CH:2](C=[CH2:1])/N=C(/C)F
product: CC[C:2](=C\[CH3:1])/N=C(/C)F
bonds: broken C2-H3; formed C1-H3
barrier: 341 ± 3 kJ/mol
reaction energy: -11 ± 3 kJ/mol

reactant: CC(C)C([OH:3])=[S:4].PCCC=[C:2]=[CH2:1]
product: CC(C)C(=[O:3])[S:4][CH2:1]/[CH:2]=C\CCP
bonds: broken O3-H5; formed C1-S4, C2-H5
barrier: 129 ± 4 kJ/mol
reaction energy: -161 ± 4 kJ/mol

reactant: CC(C)[C:3](O)=[S:4].PCC[CH:2]=C=[CH2:1]
product: CC(C)[CH:3](O)[S:4][CH2:1]C#[C:2]CCP
bonds: broken C2-H5; formed C1-S4, H5-C3
barrier: 152 ± 4 kJ/mol
reaction energy: -23 ± 4 kJ/mol

reactant: S=C(N=[S:3])O[CH:2]=[CH2:1]
product: [S-]C1=N[S+:3]2[CH2:1][CH:2]2O1
bonds: formed C1-S3, C2-S3
barrier: 50 ± 9 kJ/mol
reaction energy: -42 ± 9 kJ/mol

reactant: C=C[O:1][C:2](=S)N=[S:3]
product: C=C[O:1][S:3]N=[C:2]=S
bonds: broken O1-C2; formed O1-S3
barrier: 160 ± 9 kJ/mol
reaction energy: -72 ± 9 kJ/mol

reactant: C=[CH:1][O:2]C(N=S)=[S:3]
product: C=[CH:1][S:3]C(N=S)=[O:2]
bonds: broken C1-O2; formed C1-S3
barrier: 177 ± 9 kJ/mol
reaction energy: -54 ± 9 kJ/mol

reactant: C=C(P(C)Cl)[OH:3].N#CC(Cl)=[C:1]=[O:2]
product: C=C(P(C)Cl)[O:3]/[C:1](=C(/Cl)C#N)[OH:2]
bonds: broken O3-H4; formed C1-O3, O2-H4
barrier: 112 ± 4 kJ/mol
reaction energy: -81 ± 4 kJ/mol

reactant: CP(Cl)[C:4](O)=[CH2:3].O=[C:2]=C(Cl)C#[N:1]
product: CP(Cl)[C:4]1(O)[C:2](=O)C(Cl)=C=[N:1][CH2:3]1
bonds: formed N1-C3, C2-C4
barrier: 118 ± 4 kJ/mol
reaction energy: 18 ± 4 kJ/mol

reactant: C/N=C(/C)[CH2:1][C:2](=O)[F:3]
product: C/N=C(/C)[CH:1]=[C:2]=O.[FH:3]
bonds: broken C1-H4, C2-F3; formed F3-H4
barrier: 246 ± 2 kJ/mol
reaction energy: 100 ± 2 kJ/mol

reactant: C/[C:2](C[C:3](F)=[O:4])=N/[CH3:1]
product: C[C@:2]1(N=[CH2:1])C[C@@:3]1(F)[OH:4]
bonds: broken C1-H5; formed C2-C3, O4-H5
barrier: 256 ± 2 kJ/mol
reaction energy: 137 ± 2 kJ/mol

reactant: C/C(=N/[CH3:1])[CH2:2][C:3](=O)F
product: CC(N=[CH2:1])=[CH2:2].O=[CH:3]F
bonds: broken C1-H4, C2-C3; formed C3-H4
barrier: 267 ± 2 kJ/mol
reaction energy: 121 ± 2 kJ/mol

reactant: C/N=[C:1](/[CH3:2])[CH2:3]C(F)=[O:4]
product: CN=[C:1]=[CH2:2].FC(=[CH2:3])[OH:4]
bonds: broken C1-C3, C2-H5; formed O4-H5
barrier: 269 ± 2 kJ/mol
reaction energy: 223 ± 2 kJ/mol

reactant: C/[N:1]=C(\CC(=O)F)[CH3:2]
product: C[NH:1]C(CC(=O)F)=[CH2:2]
bonds: broken C2-H3; formed N1-H3
barrier: 272 ± 2 kJ/mol
reaction energy: 4 ± 2 kJ/mol